[R]C1=CCC1 with hydrogen sulfide (addition): calculated barriers for 15 substituents R (electronic energies, gas phase; relative to separate molecules; lowest routes found)

R = phenoxy: C1=C(Oc2ccccc2)CC1.S → SC1(Oc2ccccc2)CCC1

| R | barrier (eV) | reaction energy (eV) |
|---|---|---|
| acetoxy | 1.74 ± 0.03 | -1.15 ± 0.03 |
| cyclobutyl | 1.80 ± 0.03 | -1.04 ± 0.03 |
| trifluoromethyl | 2.14 ± 0.03 | -1.13 ± 0.03 |
| dimethylphosphino | 1.54 ± 0.03 | -1.03 ± 0.02 |
| 4-fluorophenyl | 1.72 ± 0.09 | -0.88 ± 0.04 |
| carboxy | 2.00 ± 0.09 | -0.98 ± 0.02 |
| phenyl | 1.72 ± 0.09 | -0.88 ± 0.03 |
| ethynyl | 1.88 ± 0.09 | -0.88 ± 0.02 |
| trifluoromethoxy | 1.94 ± 0.03 | -1.02 ± 0.03 |
| cyano | 2.01 ± 0.09 | -0.92 ± 0.02 |
| carbamoyl | 1.98 ± 0.03 | -1.08 ± 0.02 |
| phenoxy | 1.50 ± 0.04 | -1.03 ± 0.04 |
| isopropenyl | 1.73 ± 0.02 | -0.87 ± 0.02 |
| fluoro | 1.98 ± 0.02 | -1.15 ± 0.02 |
| silyl | 1.89 ± 0.02 | -1.00 ± 0.02 |